Calculated start, saddle point and product (gas phase, no zero-point energy; from a machine-learned potential, ±3 kJ/mol)

C1COC2=C(C1)CCOC2 → C=C.C=C1CCOCC1=O (retro-[4+2] cycloaddition)

22
reactant, positions in Å
C -0.341 1.624 -1.683
C -1.485 1.788 -0.705
O -1.089 1.459 0.624
C -0.392 0.288 0.725
C 0.169 -0.368 -0.297
C 0.102 0.166 -1.700
C 0.921 -1.639 -0.018
C 1.270 -1.740 1.455
O 0.128 -1.510 2.261
C -0.321 -0.178 2.148
H 0.485 2.261 -1.364
H -0.655 1.955 -2.672
H -1.843 2.813 -0.658
H -2.318 1.136 -0.989
H -0.587 -0.434 -2.303
H 1.083 0.071 -2.170
H 1.845 -1.652 -0.604
H 0.337 -2.511 -0.326
H 2.049 -1.010 1.702
H 1.629 -2.734 1.714
H 0.327 0.499 2.720
H -1.316 -0.141 2.587

22
transition state, 224 kJ/mol above the reactant
C 0.084 1.687 -1.651
C -0.806 2.303 -0.784
O -1.844 0.702 0.293
C -0.998 -0.182 0.589
C -0.168 -0.747 -0.397
C -0.361 -0.245 -1.686
C 1.042 -1.547 0.004
C 1.349 -1.341 1.477
O 0.179 -1.530 2.253
C -0.735 -0.474 2.051
H 1.126 1.627 -1.367
H -0.087 1.805 -2.713
H -0.507 2.616 0.203
H -1.762 2.658 -1.133
H -1.378 -0.047 -1.988
H 0.303 -0.584 -2.473
H 1.904 -1.255 -0.602
H 0.870 -2.611 -0.175
H 1.744 -0.330 1.647
H 2.080 -2.062 1.839
H -0.371 0.451 2.519
H -1.665 -0.755 2.539

22
product, 114 kJ/mol relative to the reactant
C 0.672 2.641 -0.327
C -0.301 3.025 0.498
O -2.231 0.220 -0.201
C -1.248 -0.430 0.092
C -0.342 -1.036 -0.933
C -0.544 -0.727 -2.217
C 0.774 -1.924 -0.448
C 1.174 -1.558 0.969
O 0.037 -1.637 1.811
C -0.857 -0.578 1.551
H 1.675 3.034 -0.238
H 0.488 1.926 -1.116
H -0.118 3.743 1.286
H -1.304 2.631 0.405
H -1.365 -0.080 -2.494
H 0.099 -1.114 -2.995
H 1.628 -1.860 -1.123
H 0.435 -2.962 -0.438
H 1.599 -0.548 1.009
H 1.905 -2.258 1.365
H -0.421 0.384 1.855
H -1.757 -0.749 2.135

Changing bonds at start, saddle and product (Å; atoms numbered as listed): C1–C6 1.52, 1.98, 4.05; C2–O3 1.43, 2.19, 3.48


CNC(CCCC=S)N=O → CN/C=[N+](\[O-])CCCC=S ([1,2] shift of a group)

22
reactant, positions in Å
C 2.366 -1.010 2.513
N 1.032 -0.621 2.070
C 0.920 -0.391 0.670
C -0.442 0.194 0.307
C -0.612 0.532 -1.170
C -1.962 1.201 -1.431
C -2.119 1.560 -2.872
S -3.268 1.008 -3.862
N 1.089 -1.616 -0.223
O 0.949 -2.653 0.375
H 2.358 -1.129 3.594
H 2.732 -1.938 2.065
H 3.064 -0.210 2.272
H 0.353 -1.314 2.355
H 1.717 0.280 0.340
H -1.212 -0.519 0.615
H -0.572 1.089 0.916
H -0.533 -0.369 -1.778
H 0.196 1.197 -1.490
H -2.780 0.548 -1.129
H -2.025 2.121 -0.839
H -1.361 2.238 -3.264

22
transition state, 161 kJ/mol above the reactant
C 1.769 -0.916 3.261
N 1.343 -1.221 1.916
C 1.566 -0.465 0.851
C -0.010 0.508 -0.073
C -0.580 0.397 -1.462
C -1.892 1.189 -1.591
C -2.376 1.145 -3.003
S -3.721 0.414 -3.518
N 1.321 -0.962 -0.403
O 0.738 -2.089 -0.390
H 0.923 -0.870 3.945
H 2.473 -1.664 3.622
H 2.267 0.051 3.267
H 0.892 -2.096 1.672
H 2.201 0.404 0.926
H -0.672 0.113 0.698
H 0.359 1.504 0.162
H -0.769 -0.653 -1.689
H 0.147 0.764 -2.187
H -2.655 0.783 -0.927
H -1.715 2.234 -1.319
H -1.721 1.627 -3.728

22
product, -46 kJ/mol relative to the reactant
C 2.885 -1.002 2.899
N 1.951 -1.242 1.821
C 1.148 -0.248 1.376
C -0.838 0.427 0.172
C -0.945 0.219 -1.329
C -1.943 1.201 -1.942
C -2.010 1.037 -3.426
S -3.306 0.574 -4.266
N 0.039 -0.570 0.772
O -0.313 -1.818 0.651
H 2.400 -0.916 3.873
H 3.604 -1.816 2.936
H 3.434 -0.082 2.702
H 1.473 -2.135 1.765
H 1.432 0.787 1.471
H -1.816 0.304 0.638
H -0.449 1.418 0.410
H -1.261 -0.806 -1.511
H 0.039 0.345 -1.784
H -2.936 1.060 -1.517
H -1.621 2.226 -1.727
H -1.077 1.236 -3.952

Bond lengths, start to saddle to product (Å; atoms in order): C3–C4 1.53, 2.07, 2.42; C4–N9 2.43, 2.01, 1.46


C#CC12CP(CS1)S2 → C#CC1=CP(CS)S1

13
reactant, positions in Å
C -0.700 -1.553 2.590
C -0.414 -1.033 1.542
C -0.079 -0.419 0.278
C -1.148 0.400 -0.466
P -0.199 0.281 -2.063
C 1.253 1.174 -1.308
S 1.373 0.685 0.438
S 0.250 -1.588 -1.135
H -0.951 -2.011 3.514
H -1.322 1.395 -0.058
H -2.073 -0.166 -0.552
H 2.164 0.911 -1.840
H 1.079 2.247 -1.392

13
transition state, 233 kJ/mol above the reactant
C -1.167 -2.082 2.446
C -0.842 -1.536 1.413
C -0.477 -0.891 0.227
C -0.988 0.374 -0.299
P -0.074 0.291 -1.913
C 1.327 1.429 -1.374
S 1.574 1.644 0.377
S 0.552 -1.555 -0.969
H -1.444 -2.558 3.353
H -0.445 1.209 0.262
H -2.066 0.519 -0.267
H 2.243 1.103 -1.876
H 1.038 2.379 -1.832

13
product, 59 kJ/mol relative to the reactant
C -1.724 -2.260 2.224
C -1.282 -1.627 1.294
C -0.726 -0.908 0.210
C -1.142 0.214 -0.416
P 0.008 0.238 -1.805
C 1.200 1.595 -1.394
S 1.601 1.932 0.332
S 0.743 -1.431 -0.652
H -2.124 -2.812 3.037
H 1.835 0.657 0.672
H -2.011 0.811 -0.192
H 2.103 1.408 -1.977
H 0.749 2.509 -1.787

Changing bonds at start, saddle and product (Å; atoms numbered as listed): C3–S7 1.83, 3.26, 3.67; C4–H10 1.09, 1.14, 3.20; S7–H10 2.83, 2.07, 1.34